Calculated reaction energies (gas phase, electronic energies; products apart; from a machine-learned potential)

# CC1=NC(F)C=NS1

| product | reaction energy (kcal/mol) |
|---|---|
| CC1=NC(F)=C[N-][SH+]1 | 38.3 ± 0.6 |
| C#N.CC(=S)/N=C/F | 17.8 ± 0.6 |
| CC#N.F/C=C\N=S | 45.4 ± 2.1 |
| CC12N=C(F)CN1S2 | 12.3 ± 0.6 |
| C=C1NC(F)C=NS1 | 10.8 ± 0.6 |
| CC(=S)NC(F)C#N | -4.7 ± 0.6 |